Calculated reaction energies (gas phase, electronic energies; reactants and products apart; machine-learned potential)

C/C(N)=C/C=O
* CC(=N)/C=C\O, ΔE 5.5 ± 0.4 kcal/mol  ([1,5] hydrogen shift)
* CC(=N)CC=O, ΔE 11.2 ± 0.4 kcal/mol  ([1,3] hydrogen shift)
* CC(=N)C=C=O.[H][H], ΔE 41.5 ± 0.4 kcal/mol  (loss of hydrogen)
* CC1=CC(O)N1, ΔE 33.2 ± 0.4 kcal/mol
* C=C(N)/C=C/O, ΔE 19.6 ± 0.4 kcal/mol  ([1,5] hydrogen shift)

---

CS[C@]1(O)C[C@@]1(C)[C@@H](C)CBr
* Br.C=C(C)[C@]1(C)C[C@@]1(O)SC, ΔE 21.4 ± 0.8 kcal/mol  (loss of hydrogen bromide)
* CS.C[C@@H](CBr)[C@]1(C)CC1=O, ΔE 27.6 ± 0.8 kcal/mol  (loss of methanethiol)
* CC[C@@]1(C)[C@@H](CBr)[C@]1(O)SC, ΔE -0.6 ± 0.8 kcal/mol

---

CONC(O)S.OC1OC=NP1
* CON[C@H](O)S[C@H]1NP[C@H](O)O1, ΔE -12.4 ± 0.8 kcal/mol  (addition)
* CON([C@H](O)S)[C@@H]1NP[C@H](O)O1, ΔE -13.9 ± 0.8 kcal/mol  (addition)

---

ClC1=NOC2(CO2)O1
* O=C1CN(C(=O)Cl)O1, ΔE -31.3 ± 0.6 kcal/mol